Calculated barriers (electronic energies, gas phase; relative to separate molecules)

C1OC1O[CH:4]=[CH2:3].ClC1=[CH:1]C[CH2:2]1>>ClC1=[CH:2]C[C@H:1]1[CH2:3][CH2:4]O[C@@H]1CO1
broken C2–H5; formed C1–C3, H5–C4
barrier 35 ± 1 kcal/mol

C1OC1O[CH:4]=[CH2:3].ClC1=[CH:1]C[CH2:2]1>>ClC1=[CH:2]C[C@H:1]1[C@H:4](O[C@@H]1CO1)[CH3:3]
broken C2–H5; formed C1–C4, H5–C3
barrier 36 ± 1 kcal/mol

C1OC1O[CH:4]=[CH2:3].Cl[C:1]1=C[CH2:2]C1>>Cl[C@@:1]1([C@H:4](O[C@@H]2CO2)[CH3:3])C=[CH:2]C1
broken C2–H5; formed C1–C4, H5–C3
barrier 41 ± 1 kcal/mol

C1OC1O[CH:4]=[CH2:3].Cl[C:1]1=C[CH2:2]C1>>Cl[C@:1]1([C@@H:4](O[C@@H]2CO2)[CH3:3])C=[CH:2]C1
broken C2–H5; formed C1–C4, H5–C3
barrier 43 ± 1 kcal/mol

C1OC1O[CH:3]=[CH2:2].ClC1=CC[CH2:1]1>>ClC1=CC[C@H:1]1[C@@H:3](O[C@@H]1CO1)[CH3:2]
broken C1–H4; formed C1–C3, H4–C2
barrier 87 ± 1 kcal/mol

N[C@]1(NO)OO[C@@H:2]([F:3])[NH:1]1>>NC1(NO)OO[CH:2]=[N:1]1.[FH:3]
broken N1–H4, C2–F3; formed F3–H4
barrier 30 ± 1 kcal/mol

N[C@@:1]1([NH:2][OH:3])[NH:4][C@H:5](F)[O:6][O:7]1>>F[CH:5]=[O:6].N[C:1]([NH2:4])=[O:7].[NH:2]=[O:3]
broken C1–N2, O3–H8, N4–C5, O6–O7; formed N4–H8
barrier 34 ± 2 kcal/mol

N[C@@:1]1([NH:2]O)N[C@H](F)O[O:3]1>>N/[C:1](NC(F)O[OH:3])=[N:2]\O
broken C1–O3, N2–H4; formed O3–H4
barrier 41 ± 1 kcal/mol

ON[C@:2]1([NH2:1])N[C@H](F)O[O:3]1>>ON[C:2](NC(F)O[OH:3])=[NH:1]
broken N1–H4, C2–O3; formed O3–H4
barrier 45 ± 1 kcal/mol

N[C@@:1]1([NH:2]O)N[C@H](F)O[O:3]1>>N/[C:1](NC(F)O[OH:3])=[N:2]/O
broken C1–O3, N2–H4; formed O3–H4
barrier 46 ± 1 kcal/mol

ON[C@@:2]1([NH2:1])OO[C@@H](F)[NH:3]1>>ON[C:2]1=[N:3]C(F)OO1.[NH3:1]
broken N1–C2, N3–H4; formed N1–H4
barrier 49 ± 1 kcal/mol

C=C/[C:1](N)=[N:2]/C[CH2:3]C=[S:4]>>C=C[C:1]1(N)[NH:2]C[CH:3]=C[S:4]1
broken C3–H5; formed C1–S4, N2–H5
barrier 41 ± 1 kcal/mol

C=C/[C:1](N)=N/[CH2:2]C[CH:3]=[S:4]>>C=C[C@@:1]1(N)N=[CH:2]C[C@H:3]1[SH:4]
broken C2–H5; formed C1–C3, S4–H5
barrier 68 ± 1 kcal/mol

S=CCC/[N:4]=C(/[CH:2]=[CH2:1])[NH2:3]>>S=CCC[N:4]1C(=[NH:3])[CH:2]1[CH3:1]
broken N3–H5; formed C1–H5, C2–N4
barrier 76 ± 2 kcal/mol

S=CCC/[N:4]=C(/[CH:2]=[CH2:1])[NH2:3]>>S=CCC[N:4]1C(=[NH:3])[CH2:2][CH2:1]1
broken N3–H5; formed C1–N4, C2–H5
barrier 88 ± 2 kcal/mol

CC#C[O:1][C:2](O)(/N=C\[SH:3])OC>>CC#C[OH:1].CO/[C:2](O)=N\C=[S:3]
broken O1–C2, S3–H4; formed O1–H4
barrier 11 ± 1 kcal/mol

CO[C:3](/N=C\S)([O:2]C#[C:1]C)[OH:4]>>CO[C:3](/N=C\S)=[O:4].C[CH:1]=C=[O:2]
broken O2–C3, O4–H5; formed C1–H5
barrier 14 ± 1 kcal/mol

CO[C:3](O)(/N=[CH:4]\S)[O:2]C#[C:1]C>>CO/[C:3](O)=N\[CH:4](S)[C:1](C)=C=[O:2]
broken O2–C3; formed C1–C4
barrier 15 ± 1 kcal/mol

CC#CO[C:1](/N=C\S)([OH:2])[O:3]C>>CC#CO[C:1](/N=C\S)=[O:2].C[OH:3]
broken C1–O3, O2–H4; formed O3–H4
barrier 43 ± 1 kcal/mol